Partners for CC(=O)OC1CO1: lowest computed barriers found (gas phase, no zero-point energy; relative to separate molecules; from a machine-learned potential, ±0.5 kcal/mol)

hydrogen bromide: C[C@@](O)(Br)O[C@H]1CO1, barrier 17.9 kcal/mol, ΔE 0.8 kcal/mol
vinyl alcohol: C[C@@](O)(CC=O)O[C@H]1CO1, barrier 25.7 kcal/mol, ΔE -7.5 kcal/mol
2-methoxybutadiene: COC1=CC[C@@](C)(O[C@@H]2CO2)OC1, barrier 44.9 kcal/mol, ΔE -8.6 kcal/mol
1-methoxybutadiene: CO[C@@H]1C=CCO[C@]1(C)O[C@H]1CO1, barrier 45.1 kcal/mol, ΔE -4.6 kcal/mol
hydrogen cyanide: C=C(OC=N)OC1CO1, barrier 45.7 kcal/mol, ΔE 19.5 kcal/mol